Computed activation energies (gas phase, electronic energies; closed-shell steps only; from a machine-learned potential)

Reactant: CC1(N(N)C#N)CC=C1CO
Product: C=C/C(CO)=C(/C)N(N)C#N
Barrier: 40.4 ± 0.8 kcal/mol

Reactant: CC1(N(N)C#N)CC=C1CO
Product: CC1=C(CO)C(N=C=NN)C1
Barrier: 42.0 ± 0.8 kcal/mol

Reactant: CC1(N(N)C#N)CC=C1CO
Product: C=C1CC=C1CO.N=C=NN
Barrier: 57.5 ± 0.8 kcal/mol

Reactant: CC1(N(N)C#N)CC=C1CO
Product: C[C@]12C=C[C@@]1(CO)N=CN2N
Barrier: 71.7 ± 2.1 kcal/mol

Reactant: CC1(N(N)C#N)CC=C1CO
Product: CC1=CC=C1CO.N=C=NN
Barrier: 71.8 ± 0.8 kcal/mol

Reactant: CC1(N(N)C#N)CC=C1CO
Product: CC1(N2NC2=N)CC=C1CO
Barrier: 90.9 ± 0.8 kcal/mol

Reactant: CC1(N(N)C#N)CC=C1CO
Product: C=O.CC1(N(N)C#N)C=CC1
Barrier: 95.1 ± 0.8 kcal/mol


Reactant: CCOC(CS)C(C)=N
Product: CCO[C@H]1CS[C@@]1(C)N
Barrier: 31.0 ± 0.6 kcal/mol

Reactant: CCOC(CS)C(C)=N
Product: CCO/C(CS)=C(\C)N
Barrier: 68.5 ± 0.7 kcal/mol

Reactant: CCOC(CS)C(C)=N
Product: C=C(OCC)C(C)=N.S
Barrier: 74.6 ± 0.6 kcal/mol


Reactant: C#CN(C)C(C)(CC)C(=C)C
Product: CC/C(C)=C(/C)CC=C=NC
Barrier: 33.6 ± 0.8 kcal/mol

Reactant: C#CN(C)C(C)(CC)C(=C)C
Product: C=C(C)C(=C)CC.C=C=NC
Barrier: 51.2 ± 0.8 kcal/mol

Reactant: C#CN(C)C(C)(CC)C(=C)C
Product: C=C1CC(=C)C(C)(CC)N1C
Barrier: 77.9 ± 2.1 kcal/mol


Reactant: CCC#CC1=NC(=O)CC1
Product: CCC#CC(=N)CC=C=O
Barrier: 86.6 ± 0.7 kcal/mol

Reactant: CCC#CC1=NC(=O)CC1
Product: C#CC1=NC(=O)CC1.C=C
Barrier: 111.0 ± 0.7 kcal/mol


Reactant: N[C@]1(F)C=CO[C@H](O)O1
Product: F.N=C1C=COC(O)O1
Barrier: 35.6 ± 0.6 kcal/mol

Reactant: N[C@]1(F)C=CO[C@H](O)O1
Product: NC(F)(CC=O)OC=O
Barrier: 39.0 ± 0.7 kcal/mol

Reactant: N[C@]1(F)C=CO[C@H](O)O1
Product: NC(F)(/C=C\O)OC=O
Barrier: 51.5 ± 0.7 kcal/mol

Reactant: N[C@]1(F)C=CO[C@H](O)O1
Product: NC(O)(F)/C=C\OC=O
Barrier: 56.5 ± 0.6 kcal/mol


Reactant: C[Si](C)(C)[C@H]1N[C@H]1S
Product: C[Si](C)(C)C(N)C=S
Barrier: 31.7 ± 0.6 kcal/mol

Reactant: C[Si](C)(C)[C@H]1N[C@H]1S
Product: C[Si](C)(C)[CH-]/[NH+]=C/S
Barrier: 40.8 ± 0.6 kcal/mol

Reactant: C[Si](C)(C)[C@H]1N[C@H]1S
Product: C[Si](C)(C)C/N=C/S
Barrier: 61.3 ± 0.6 kcal/mol